Calculated reactions, lowest barriers found (gas phase, electronic energies; reactants and products apart; from a machine-learned potential)

# FC1=CN=CNC1
→ C=C(F)/C=N\C=N: ΔE = 17.6 ± 0.5 kcal/mol; activation energy 42.3 ± 0.5 kcal/mol  (ring opening)
→ FC1C=NC=NC1: ΔE = 4.0 ± 0.5 kcal/mol; activation energy 53.5 ± 0.5 kcal/mol  ([1,5] hydrogen shift)
→ FC1=CNCN=C1: ΔE = 7.8 ± 0.5 kcal/mol; activation energy 59.8 ± 0.5 kcal/mol  ([1,5] hydrogen shift)
→ FC12CN=CN1C2: ΔE = 16.6 ± 0.5 kcal/mol; activation energy 77.7 ± 0.6 kcal/mol
→ F[C@@H]1C=N[C@H]2N[C@@H]12: ΔE = 19.1 ± 0.5 kcal/mol; activation energy 78.2 ± 0.5 kcal/mol
→ C1=CN=CNC=1.F: ΔE = 42.6 ± 0.5 kcal/mol; activation energy 91.4 ± 0.5 kcal/mol  (loss of hydrogen fluoride)

---

# CCOC(=O)/C(C)=C\N
→ CC(=C=O)C=N.CCO: ΔE = 44.0 ± 0.6 kcal/mol; activation energy 42.7 ± 0.6 kcal/mol  (loss of ethanol)
→ C/C(=C/N)C(=O)O.C=C: ΔE = 17.6 ± 0.6 kcal/mol; activation energy 54.3 ± 0.6 kcal/mol  (loss of ethylene)
→ CC(=C=O)CN.CC=O: ΔE = 43.9 ± 0.6 kcal/mol; activation energy 79.0 ± 0.6 kcal/mol  (loss of acetaldehyde)
→ C/C(C=O)=C/N.CC=O: ΔE = 28.4 ± 0.6 kcal/mol; activation energy 81.3 ± 0.6 kcal/mol  (loss of acetaldehyde)

---

# CC1N=C(CN)CCO1
→ C=C(CN)/N=C/C.C=O: ΔE = 37.0 ± 0.6 kcal/mol; activation energy 52.4 ± 0.6 kcal/mol  (retro-[4+2] cycloaddition)
→ C=C/C(CN)=N\C(C)O: ΔE = 14.4 ± 0.6 kcal/mol; activation energy 70.3 ± 0.7 kcal/mol
→ C=COCCC(=N)CN: ΔE = 19.1 ± 0.6 kcal/mol; activation energy 73.4 ± 0.6 kcal/mol

---

# CC/C(CO)=C(/O)BS
→ C=C(CC)C(=O)BS.O: ΔE = 7.6 ± 0.6 kcal/mol; activation energy 35.7 ± 0.6 kcal/mol  (loss of water)
→ CC/C(CO)=C(\S)BO: ΔE = -17.2 ± 0.6 kcal/mol; activation energy 42.6 ± 0.6 kcal/mol
→ C=O.CC/C=C(/O)BS: ΔE = 23.2 ± 0.6 kcal/mol; activation energy 94.2 ± 0.6 kcal/mol  (loss of formaldehyde)

---

# CCC(Cl)(Cl)N1CC1C
→ C/C=C(\Cl)N1CC1C.Cl: ΔE = 19.1 ± 0.6 kcal/mol; activation energy 29.9 ± 0.6 kcal/mol  (loss of hydrogen chloride)
→ CC/C(Cl)=N/CC(C)Cl: ΔE = -21.1 ± 0.6 kcal/mol; activation energy 48.9 ± 0.6 kcal/mol
→ CC/C(Cl)=N\C(C)CCl: ΔE = -16.9 ± 0.6 kcal/mol; activation energy 61.8 ± 0.7 kcal/mol
→ C=CCNC(Cl)(Cl)CC: ΔE = -7.0 ± 0.6 kcal/mol; activation energy 67.6 ± 0.6 kcal/mol

---

# CC(C)C(N)S.CP/C=C1\CO1
→ CPC[C@@]1(S[C@H](N)C(C)C)CO1: ΔE = -31.0 ± 0.8 kcal/mol; activation energy 43.8 ± 0.9 kcal/mol  (addition)

---

# C=C(C)C(C)(F)C(=C)N
→ CC1=C(C)C(N)(F)CC1: ΔE = -23.3 ± 0.6 kcal/mol; activation energy 52.8 ± 0.6 kcal/mol
→ C=C1C[C@@](C)(N)[C@@]1(C)F: ΔE = 6.3 ± 0.6 kcal/mol; activation energy 59.3 ± 2.1 kcal/mol
→ C=C(C)C(=C)C(=C)N.F: ΔE = 14.0 ± 0.6 kcal/mol; activation energy 60.0 ± 0.7 kcal/mol  (loss of hydrogen fluoride)
→ C=C=N.CC(C)=C(C)F: ΔE = 28.8 ± 0.6 kcal/mol; activation energy 62.3 ± 0.6 kcal/mol
→ C=C(C)C(C)(F)C(C)=N: ΔE = -3.9 ± 0.6 kcal/mol; activation energy 65.4 ± 0.6 kcal/mol  ([1,3] hydrogen shift)
→ CC1=C(C)C(N)=CC1.F: ΔE = -7.7 ± 0.6 kcal/mol; activation energy 67.1 ± 0.9 kcal/mol  (loss of hydrogen fluoride)